Calculated reaction path (electronic energies, gas phase; machine-learned potential, ±0.7 kcal/mol)

CCOC/C(N)=C(/Cl)CC → C=C(N)C(Cl)CC.CC=O (loss of acetaldehyde)

Start (Å)
C -0.725 -2.821 0.379
C -1.681 -1.703 0.010
O -1.424 -1.166 -1.281
C -0.308 -0.289 -1.311
C -0.607 0.999 -0.591
N -1.735 1.635 -1.090
C 0.175 1.498 0.379
Cl -0.283 3.038 1.076
C 1.443 0.942 0.946
C 2.690 1.686 0.473
H -1.000 -3.236 1.348
H -0.765 -3.614 -0.364
H 0.303 -2.468 0.452
H -2.701 -2.082 -0.035
H -1.651 -0.905 0.758
H -0.143 -0.072 -2.366
H 0.584 -0.767 -0.917
H -2.427 0.986 -1.431
H -2.121 2.347 -0.492
H 1.524 -0.113 0.687
H 1.381 0.991 2.034
H 2.618 2.746 0.710
H 2.808 1.590 -0.606
H 3.583 1.290 0.954

Saddle point (Å), 52.3 kcal/mol above the start
C -0.727 -2.411 1.070
C -1.461 -1.385 0.227
O -1.347 -1.472 -1.067
C -0.034 -0.205 -1.828
C -0.392 0.925 -1.118
N -1.361 1.789 -1.625
C -0.085 0.886 0.263
Cl -0.809 2.148 1.260
C 1.262 0.458 0.797
C 2.336 1.520 0.595
H -0.758 -2.148 2.127
H -1.183 -3.393 0.944
H 0.314 -2.484 0.754
H -2.464 -1.119 0.585
H -0.891 -0.255 0.545
H -0.363 -0.321 -2.849
H 0.828 -0.782 -1.544
H -1.975 1.351 -2.294
H -1.877 2.292 -0.920
H 1.556 -0.469 0.308
H 1.147 0.230 1.857
H 2.055 2.454 1.077
H 2.483 1.715 -0.466
H 3.282 1.188 1.020

Product (Å), 2.7 kcal/mol from the start
C -2.166 -1.442 2.297
C -2.972 -0.974 1.129
O -2.656 -1.139 -0.028
C 1.185 0.560 -2.515
C 0.177 0.541 -1.632
N -1.136 0.834 -1.975
C 0.367 0.164 -0.186
Cl -0.414 1.388 0.899
C 1.793 -0.080 0.286
C 2.684 1.151 0.390
H -1.940 -0.585 2.934
H -2.755 -2.144 2.887
H -1.246 -1.912 1.963
H -3.911 -0.446 1.371
H -0.226 -0.734 -0.014
H 0.991 0.735 -3.565
H 2.207 0.414 -2.215
H -1.308 0.866 -2.967
H -1.838 0.305 -1.482
H 2.229 -0.815 -0.393
H 1.731 -0.558 1.265
H 2.289 1.850 1.123
H 2.763 1.677 -0.558
H 3.685 0.857 0.704

Bond lengths, start to saddle to product (Å; atoms in order): C2–H15 1.09, 1.30, 2.98; O3–C4 1.42, 1.98, 4.88; C7–H15 3.04, 1.43, 1.09


N[C@@H](O)/C=C(/Br)[C@@H](S)Cl → Cl.NC(O)/C=C(/Br)C=S (loss of hydrogen chloride)

Start (Å)
N 0.245 1.723 -0.399
C 0.954 0.670 -1.113
O 2.170 0.398 -0.456
C 0.105 -0.575 -1.265
C -0.585 -1.171 -0.289
Br -1.454 -2.815 -0.644
C -0.679 -0.689 1.121
S -2.366 -0.780 1.738
Cl 0.498 -1.621 2.129
H -0.626 1.944 -0.865
H 0.818 2.557 -0.393
H 1.265 0.980 -2.113
H 1.977 -0.040 0.381
H 0.139 -1.059 -2.231
H -0.342 0.341 1.153
H -2.166 0.116 2.712

Saddle point (Å), 30.4 kcal/mol above the start
N 0.287 1.663 -0.499
C 0.982 0.521 -1.073
O 1.999 0.086 -0.235
C 0.018 -0.630 -1.364
C -0.960 -1.094 -0.553
Br -1.960 -2.621 -1.041
C -1.155 -0.549 0.745
S -2.080 -1.255 1.920
Cl 0.882 -0.062 2.660
H -0.260 2.146 -1.201
H 0.987 2.308 -0.151
H 1.471 0.753 -2.022
H 1.667 -0.004 0.690
H 0.217 -1.186 -2.272
H -0.634 0.371 0.987
H -1.505 -0.471 2.874

Product (Å), 7.4 kcal/mol from the start
N 0.281 1.628 -0.625
C 0.969 0.444 -1.102
O 1.919 0.042 -0.146
C -0.028 -0.649 -1.460
C -0.966 -1.168 -0.644
Br -2.054 -2.575 -1.278
C -1.138 -0.738 0.730
S -2.049 -1.432 1.877
Cl 0.549 0.502 3.454
H -0.499 1.870 -1.222
H 0.921 2.412 -0.604
H 1.567 0.623 -1.999
H 1.517 0.101 0.728
H 0.067 -1.068 -2.452
H -0.562 0.153 0.967
H -0.539 -0.168 3.241

Changing bonds at start, saddle and product (Å; atoms numbered as listed): C7–Cl9 1.81, 2.84, 3.43; S8–H16 1.34, 1.36, 2.40; Cl9–H16 3.23, 2.43, 1.29


CC1=NC(C)(N)CO1 → CC#N.CC(=N)CO

Start (Å)
C -0.302 -2.760 -0.287
C -0.028 -1.309 -0.148
N -0.811 -0.355 -0.446
C -0.110 0.902 -0.116
C -0.857 1.605 1.000
N 0.005 1.801 -1.246
C 1.293 0.425 0.313
O 1.198 -1.007 0.359
H -1.291 -2.906 -0.706
H -0.239 -3.242 0.687
H 0.446 -3.219 -0.932
H -0.912 0.964 1.878
H -0.351 2.533 1.262
H -1.874 1.832 0.681
H 0.371 1.296 -2.044
H -0.918 2.122 -1.512
H 1.587 0.783 1.295
H 2.049 0.702 -0.420

Saddle point (Å), 53.9 kcal/mol above the start
C -0.297 -2.869 -0.327
C -0.590 -1.471 0.012
N -1.306 -0.593 0.346
C 0.033 1.173 -0.044
C -0.664 2.219 0.745
N 0.004 1.195 -1.351
C 1.140 0.306 0.501
O 1.297 -0.803 -0.261
H -1.226 -3.425 -0.438
H 0.305 -3.310 0.463
H 0.283 -2.906 -1.245
H -0.833 1.861 1.756
H -0.040 3.113 0.780
H -1.620 2.474 0.295
H 0.505 0.411 -1.768
H -0.688 1.708 -1.863
H 0.923 0.121 1.563
H 2.027 0.964 0.458

Product (Å), 14.7 kcal/mol from the start
C -0.537 -2.721 0.466
C -1.252 -1.579 1.025
N -1.799 -0.661 1.467
C 0.140 1.231 -0.609
C -0.457 2.284 0.268
N -0.243 0.901 -1.777
C 1.310 0.464 -0.052
O 1.659 -0.622 -0.872
H -1.180 -3.251 -0.230
H -0.244 -3.396 1.267
H 0.349 -2.362 -0.055
H -1.016 1.797 1.068
H 0.320 2.896 0.723
H -1.133 2.925 -0.294
H 1.161 -0.472 -1.693
H -1.030 1.465 -2.088
H 1.057 0.108 0.951
H 2.154 1.157 0.054

Changing bonds at start, saddle and product (Å; atoms numbered as listed): C2–O8 1.36, 2.02, 3.60; N3–C4 1.48, 2.25, 3.41; N6–H15 1.01, 1.02, 1.97; O8–H15 3.43, 2.09, 0.97